Computed reactions and their energies (gas phase, electronic energies; reactants and products apart; closed-shell steps only; ±0.7 kcal/mol)

**OC(=S)C1CC=C1Cl**
1. O=C(S)C1CC=C1Cl; ΔE = -2 kcal/mol
2. ClC1=CCC1.O=C=S; ΔE = -9 kcal/mol

* * *

**N=CC1(O)CC1.NC(=S)C1=CS1**
1. NC1=C2S[C@@H]2[C@@H](C2(O)CC2)NS1; ΔE = -26 kcal/mol

* * *

**C=NN(C)C(=C=O)C(C)=O**
1. C#N.C/N=C(\C=O)C(C)=O; ΔE = -11 kcal/mol
2. C/N=N\COC(C)=C=C=O; ΔE = 26 kcal/mol
3. C=NN(C)C(=C=O)C(=C)O; ΔE = 14 kcal/mol

* * *

**COC(C)SC.N#CC1=CS1**
1. CS[C@@H](C)OC[C@H](C#N)C=S; ΔE = -57 kcal/mol
2. COC(C/C(C#N)=C/S)SC; ΔE = -61 kcal/mol

* * *

**CC(=N)OCF.NCC1CN1**
1. CC(=N)OC(F)C(CN)CN; ΔE = -37 kcal/mol

* * *

**N=NC1=C(N)NC1**
1. N=C1NC/C1=N/N; ΔE = -12 kcal/mol
2. C=C(N=N)C(=N)N; ΔE = -16 kcal/mol
3. N/N=C1\[CH-][NH+]=C1N; ΔE = 37 kcal/mol
4. N/N=C1\CN=C1N; ΔE = -12 kcal/mol
5. N/N=C1/CN=C1N; ΔE = -10 kcal/mol
6. N#N.NC1=CCN1; ΔE = -44 kcal/mol

* * *

**FC1(CCl)CN1.O=C=C1NCS1**
1. O=C([C@@H]1NCS1)N1C[C@]1(F)CCl; ΔE = -46 kcal/mol

* * *

**C=C(N)C(SCF)C(=C)O**
1. C=C(N)/C=C(/C)O.FC=S; ΔE = 12 kcal/mol
2. C[C@@]1(O)CC(=N)[C@H]1SCF; ΔE = 4 kcal/mol
3. C[C@@]1(O)CC(=N)[C@@H]1SCF; ΔE = 3 kcal/mol
4. C=C(N)C(SCF)C(C)=O; ΔE = -9 kcal/mol
5. C=C([NH3+])[C-](SCF)C(=C)O; ΔE = 43 kcal/mol
6. N[C@@H]1CCC(=O)[C@@H]1SCF; ΔE = -20 kcal/mol
7. NC1=C(SCF)C(O)CC1; ΔE = -17 kcal/mol
8. C=C=C(SCF)C(=C)N.O; ΔE = 30 kcal/mol

* * *

**CCC(=C=N)/C(C)=C/P**
1. CC/C(C#N)=C(\C)CP; ΔE = -26 kcal/mol
2. CCC1(/C(C)=C/P)C=N1; ΔE = 19 kcal/mol
3. C.C=C(C#N)/C(C)=C/P; ΔE = -5 kcal/mol

* * *

**C=CC1(Cl)CC1.CCC1=NCC1**
1. CC[C@@]1([C@H](C)C2(Cl)CC2)CC=N1; ΔE = -21 kcal/mol
2. CCC1=NCC1CCC1(Cl)CC1; ΔE = -26 kcal/mol

* * *

**C/C(N)=C1\C=C(N)SCN1**
1. C=NC(/C=C(/N)S)=C(/C)N; ΔE = 16 kcal/mol
2. C=N.CC(N)=C=CC(N)=S; ΔE = 43 kcal/mol
3. C/C(N)=C1\CC(=N)SCN1; ΔE = 1 kcal/mol
4. C/C(N)=C(\C=C=N)NCS; ΔE = 31 kcal/mol
5. CS/C(N)=C\C(=N)C(C)=N; ΔE = 11 kcal/mol

* * *

**CC/C(C)=C(\Cl)OC**
1. CCC(C)(C)C(=O)Cl; ΔE = -31 kcal/mol
2. CCC(C)=C=O.CCl; ΔE = 7 kcal/mol
3. COC(Cl)C1(C)CC1; ΔE = 4 kcal/mol
4. CC/C(Cl)=C(\C)OC; ΔE = 2 kcal/mol